Computed reactions and their energies (electronic energies, gas phase; closed-shell steps only; machine-learned potential, ±2 kcal/mol)

Reactions of Nc1ccc(/C=C\C[SiH3])cc1
- [NH2+]=C1C=CC(=CCC[SiH2-])C=C1: ΔE 48.2 kcal/mol